Lowest calculated barriers found (gas phase, no zero-point energy; products in contact; closed-shell steps only)

product, reaction energy, barrier (kcal/mol)

Reactions of CC#C/C=C/[O-]
C/C=[C-]/C=C=O	28.0 ± 0.3	56.1 ± 0.2
C[C-]=C=C=CO	35.3 ± 0.2	58.6 ± 0.3
C=C/[C-]=C\C=O	13.9 ± 0.2	64.1 ± 0.3
CC#C/C=[C-]/O	41.6 ± 0.3	72.8 ± 0.4
C=C=C=CC[O-]	40.1 ± 0.3	82.5 ± 0.2
Reactions of CC(=O)O/C=C\[O-]
C=C([O-])O/C=C\O	10.6 ± 0.3	16.6 ± 0.3
C=C=O.CC(=O)[O-]	-9.0 ± 0.3	43.9 ± 0.3
C=C(O)O/C=C\[O-]	36.8 ± 0.3	70.3 ± 0.3
CC(=O)O/C=[C-]\O	41.1 ± 0.3	73.5 ± 0.4
CC(=O)O/[C-]=C\O	39.5 ± 0.3	97.4 ± 0.4
Reactions of C=C[O-]
C#C[O-].[H][H]	30.8 ± 0.2	58.9 ± 0.3
[CH-]=CO	39.2 ± 0.2	60.9 ± 0.2
C[C-]=O	26.4 ± 0.2	66.1 ± 0.2
C=[C-]O	40.5 ± 0.2	69.9 ± 0.3
[CH-]1CO1	66.4 ± 0.2	93.6 ± 2.0